Easiest reactions found, calculated (gas phase, no zero-point energy; products apart)

C=CC(CN)C(=C)C

| product | barrier (kcal/mol) | reaction energy (kcal/mol) |
|---|---|---|
| C=CC=C(C)C.C=N | 46.9 ± 0.6 | 16.2 ± 0.6 |
| C=C(C)/C=C/C.C=N | 50.6 ± 0.6 | 15.5 ± 0.6 |
| C=CC(=C)C(=C)C.N | 65.5 ± 0.6 | 9.1 ± 0.6 |
| C=C1CCCC1CN | 68.5 ± 2.1 | -16.2 ± 0.6 |
| C#CC.C/C=C/CN | 72.5 ± 0.6 | 34.0 ± 0.6 |